Computed reactions, easiest found (gas phase, electronic energies; relative to separate molecules)

From C=CC=C.C=NCc1ccco1
- C=C[C@@H]1C[C@]2(CN=C)C=C[C@H]1O2: ΔE -11 ± 1 kcal/mol; barrier 23 ± 1 kcal/mol  ([4+2] cycloaddition)
- C=C[C@@H]1C[C@H]2C=C[C@]1(CN=C)O2: ΔE -12 ± 1 kcal/mol; barrier 26 ± 1 kcal/mol  ([4+2] cycloaddition)
- C=NC[C@@]12CC=CC[C@@H]1C=CO2: ΔE -26 ± 1 kcal/mol; barrier 30 ± 1 kcal/mol  ([4+2] cycloaddition)
- C=CCCC/N=C/c1ccco1: ΔE -28 ± 1 kcal/mol; barrier 31 ± 1 kcal/mol  (addition)
- C=CC(C)C/N=C\c1ccco1: ΔE -26 ± 1 kcal/mol; barrier 34 ± 1 kcal/mol  (addition)
From C=CC=C.C=NC
- CN1CC=CCC1: ΔE -34 ± 1 kcal/mol; barrier 26 ± 1 kcal/mol  ([4+2] cycloaddition)
- C=C=CCCNC: ΔE -5 ± 1 kcal/mol; barrier 42 ± 1 kcal/mol  (addition)
- C=NCC/C=C\C: ΔE -23 ± 1 kcal/mol; barrier 49 ± 2 kcal/mol  (addition)